Lowest calculated barriers found (electronic energies, gas phase; products apart; closed-shell steps only)

# C=C1O[C@@H](C)ON[C@H]1C
1. C=CONC(C)C(C)=O; energy change 0.17 ± 0.03 eV   barrier 2.43 ± 0.03 eV
2. C[C@@H]1CC(=O)[C@H](C)NO1; energy change -0.59 ± 0.03 eV   barrier 2.78 ± 0.03 eV  ([1,3] shift of a group)
3. C=COC(=C)C(C)NO; energy change 0.79 ± 0.03 eV   barrier 3.15 ± 0.03 eV

# CC(C)(CCl)C(N)=O
1. CC(C)(CCl)C(=N)O; energy change 0.52 ± 0.02 eV   barrier 1.99 ± 0.02 eV  ([1,3] hydrogen shift)
2. CCC(C)(Cl)C(N)=O; energy change -0.05 ± 0.02 eV   barrier 2.62 ± 0.02 eV
3. CC1(C)[C@@H](Cl)[C@]1(N)O; energy change 1.56 ± 0.02 eV   barrier 3.26 ± 0.02 eV
4. CC(C)=CCl.N[C]O; energy change 2.77 ± 0.03 eV   barrier 3.39 ± 0.02 eV
5. CC(C)CCl.N=C=O; energy change 0.71 ± 0.02 eV   barrier 3.80 ± 0.02 eV  (loss of isocyanic acid)

# NC1=CCCSS1
1. C=CC(N)=S.C=S; energy change 1.47 ± 0.02 eV   barrier 1.75 ± 0.02 eV  (retro-[4+2] cycloaddition)
2. NC(=S)C1CCS1; energy change 0.10 ± 0.02 eV   barrier 2.16 ± 0.09 eV  ([1,3] shift of a group)
3. N=C1CCCSS1; energy change -0.17 ± 0.02 eV   barrier 2.68 ± 0.02 eV  ([1,3] hydrogen shift)
4. NC(=S)CCC=S; energy change 0.26 ± 0.02 eV   barrier 2.68 ± 0.02 eV
5. N=C=CCCSS; energy change 1.03 ± 0.02 eV   barrier 2.72 ± 0.02 eV
6. C=C/C=C(/N)SS; energy change 0.65 ± 0.02 eV   barrier 2.90 ± 0.02 eV

# CO[C@@]1(OCN)C[C@@H]1Cl
1. C=CC(Cl)(OC)OCN; energy change -0.50 ± 0.03 eV   barrier 1.54 ± 0.03 eV
2. COC1(OCN)C=C1.Cl; energy change 1.65 ± 0.03 eV   barrier 3.40 ± 0.03 eV  (loss of hydrogen chloride)
3. COC1=CC1Cl.NCO; energy change 1.67 ± 0.03 eV   barrier 3.54 ± 0.03 eV
4. CO.NCOC1=C(Cl)C1; energy change 2.07 ± 0.03 eV   barrier 3.61 ± 0.03 eV  (loss of methanol)